Calculated reaction energies (gas phase, electronic energies; relative to separate molecules; products apart, ions in contact; closed-shell steps only; ±0.6 kcal/mol)

{"reactant": "CCN(CBr)C(C)O", "reactions_kcal_mol": [{"product": "Br.C=NCC.CC=O", "reaction_energy": 35.4}, {"product": "CC=O.CCNCBr", "reaction_energy": 13.9, "type": "loss of acetaldehyde"}, {"product": "C=CN(CC)CBr.O", "reaction_energy": 15.8, "type": "loss of water"}, {"product": "C=NC(C)O.CCBr", "reaction_energy": 20.6}, {"product": "C=CO.CCNCBr", "reaction_energy": 23.2}, {"product": "C.CCN(C=O)CBr", "reaction_energy": -0.3, "type": "loss of methane"}, {"product": "C=C.CC(O)NCBr", "reaction_energy": 23.3, "type": "loss of ethylene"}]}
{"reactant": "C=CC(C)C/N=C(/N)CC=N", "reactions_kcal_mol": [{"product": "C=CC(C)CNC(=N)CC=N", "reaction_energy": -1.4, "type": "[1,3] hydrogen shift"}, {"product": "C=CC(C)CN=C=N.C=CN", "reaction_energy": 23.0}]}
{"reactant": "C=CN(C)C.CSC(=O)CS", "reactions_kcal_mol": [{"product": "CSC(CC(=O)CS)N(C)C", "reaction_energy": -14.3}, {"product": "CS/C(=C\\S)OC(C)N(C)C", "reaction_energy": 2.8, "type": "addition"}, {"product": "CC=[N+](C)C.CS/C([O-])=C/S", "reaction_energy": 19.5, "type": "hydrogen transfer between molecules"}, {"product": "CS/C(=C\\S)OCCN(C)C", "reaction_energy": 8.4, "type": "addition"}, {"product": "CSC(=O)CSCCN(C)C", "reaction_energy": -18.3, "type": "addition"}]}
{"reactant": "C/[NH+]=C(/N)C1[BH2-]S1", "reactions_kcal_mol": [{"product": "CN[C@@H](N)[C@H]1BS1", "reaction_energy": 12.1, "type": "[1,3] hydrogen shift"}, {"product": "C/N=C(/[NH3+])C1[BH2-]S1", "reaction_energy": 21.9, "type": "[1,3] hydrogen shift"}, {"product": "CN/C(N)=C/BS", "reaction_energy": -17.2}]}
{"reactant": "C=P.CSC(=O)CCO", "reactions_kcal_mol": [{"product": "CPOCCC(=O)SC", "reaction_energy": -34.4, "type": "addition"}, {"product": "CPO/C(=C\\CO)SC", "reaction_energy": -13.2, "type": "addition"}, {"product": "C=PC(O)(CCO)SC", "reaction_energy": -1.1, "type": "addition"}, {"product": "C=POC(CCO)SC", "reaction_energy": -13.4, "type": "addition"}]}
{"reactant": "BC/C(S)=C(/C)Cl", "reactions_kcal_mol": [{"product": "BCC(=S)C(C)Cl", "reaction_energy": -2.3, "type": "[1,3] hydrogen shift"}]}